Easiest reactions found, calculated (gas phase, no zero-point energy; reactants and products apart; closed-shell steps only; machine-learned potential)

Reactant: C=CN(O)CCl
Product: OC/C=N\CCl
Barrier: 2.55 ± 0.02 eV
Reaction energy: -1.14 ± 0.02 eV

Reactant: C=CN(O)CCl
Product: C=C/N=C\Cl.O
Barrier: 2.87 ± 0.02 eV
Reaction energy: -1.07 ± 0.02 eV

Reactant: C=CN(O)CCl
Product: CC1ON1CCl
Barrier: 3.19 ± 0.02 eV
Reaction energy: +0.27 ± 0.02 eV

Reactant: C=CN(O)CCl
Product: C=C=NCCl.O
Barrier: 3.35 ± 0.02 eV
Reaction energy: -0.62 ± 0.02 eV

Reactant: C#CNC(C)C(=O)COC
Product: COC[C@@]1(O)C=C=N[C@@H]1C
Barrier: 2.64 ± 0.03 eV
Reaction energy: +1.49 ± 0.09 eV

Reactant: C#CNC(C)C(=O)COC
Product: C#CN.C=CC(=O)COC
Barrier: 3.33 ± 0.03 eV
Reaction energy: +0.86 ± 0.03 eV

Reactant: FC1CNCO1
Product: O=CCNCF
Barrier: 2.10 ± 0.02 eV
Reaction energy: +0.30 ± 0.02 eV

Reactant: FC1CNCO1
Product: C1=COCN1.F
Barrier: 2.47 ± 0.02 eV
Reaction energy: +0.97 ± 0.02 eV

Reactant: FC1CNCO1
Product: OCN/C=C/F
Barrier: 4.14 ± 0.02 eV
Reaction energy: +0.81 ± 0.02 eV

Reactant: FC#CC(F)S.OC1=C(O)NC1
Product: O=C1NC[C@@]1(O)/C(=C/F)[C@@H](F)S
Barrier: 0.90 ± 0.04 eV
Reaction energy: -3.99 ± 0.04 eV

Reactant: NC1CS/C1=N/F
Product: N=CCS[C]NF
Barrier: 2.50 ± 0.02 eV
Reaction energy: +1.34 ± 0.02 eV

Reactant: NC1CS/C1=N/F
Product: CS/C(C=N)=N/F
Barrier: 4.20 ± 0.02 eV
Reaction energy: +0.04 ± 0.02 eV

Reactant: C[SiH2][C@@H](C)OC[C@H](C)SC
Product: CC[Si@@H](C)OC[C@H](C)SC
Barrier: 2.80 ± 0.03 eV
Reaction energy: -1.91 ± 0.03 eV

Reactant: C[SiH2][C@@H](C)OC[C@H](C)SC
Product: C=C[SiH2]C.CSC(C)CO
Barrier: 2.89 ± 0.03 eV
Reaction energy: +0.50 ± 0.03 eV

Reactant: C#CC#C/N=C(/C)OC
Product: C#CC(C)=C=NC(C)=O
Barrier: 2.53 ± 0.03 eV
Reaction energy: -1.02 ± 0.03 eV

Reactant: C#CC#C/N=C(/C)OC
Product: C#CC#CNC(=C)OC
Barrier: 2.94 ± 0.03 eV
Reaction energy: +0.47 ± 0.03 eV

Reactant: C#CC#C/N=C(/C)OC
Product: C#CC#CN=C=C.CO
Barrier: 3.46 ± 0.03 eV
Reaction energy: +1.80 ± 0.03 eV

Reactant: N#CC1=C(S)C2CN12
Product: N=C=C1C(=S)C2CN12
Barrier: 1.65 ± 0.02 eV
Reaction energy: +0.61 ± 0.02 eV

Reactant: N#CC1=C(S)C2CN12
Product: N#CC1=NCCC1=S
Barrier: 2.34 ± 0.09 eV
Reaction energy: -2.13 ± 0.02 eV

Reactant: N#CC1=C(S)C2CN12
Product: N#CC1=NC=CC1S
Barrier: 3.24 ± 0.03 eV
Reaction energy: -1.98 ± 0.02 eV

Reactant: N[C@@H]1O[C@@H](N)S1.O=C/C=N\O
Product: N[C@@H]1O[C@@H](N[C@H](O)/C=N\O)S1
Barrier: 1.29 ± 0.03 eV
Reaction energy: -0.62 ± 0.03 eV

Reactant: N[C@@H]1O[C@@H](N)S1.O=C/C=N\O
Product: N[C@@H]1O[C@@H](N[C@H](C=O)NO)S1
Barrier: 2.39 ± 0.03 eV
Reaction energy: -0.35 ± 0.03 eV

Reactant: N#CC1(SS)CO1
Product: N#CC(CO)=S=S
Barrier: 1.95 ± 0.02 eV
Reaction energy: -0.50 ± 0.02 eV

Reactant: N#CC1(SS)CO1
Product: N=C1SSC12CO2
Barrier: 2.37 ± 0.02 eV
Reaction energy: +0.23 ± 0.02 eV

Reactant: CCC1(CC)S/C1=C(\C)[SiH3]
Product: C/C=C(\CC)C(=S)C(C)[SiH3]
Barrier: 2.32 ± 0.03 eV
Reaction energy: -0.10 ± 0.03 eV

Reactant: CCC1(CC)S/C1=C(\C)[SiH3]
Product: C=C.CCC1=C(C(C)[SiH3])S1
Barrier: 3.18 ± 0.03 eV
Reaction energy: +2.26 ± 0.03 eV

Reactant: CCC1(CC)S/C1=C(\C)[SiH3]
Product: CCC(S)(CC)C1=C([SiH3])C1
Barrier: 3.33 ± 0.03 eV
Reaction energy: +1.21 ± 0.03 eV

Reactant: CC1C(=N)C(C)(C)NC=C1O
Product: C=C(C)C(=N)[C@@H](C)[C@H](O)C=N
Barrier: 2.83 ± 0.03 eV
Reaction energy: +0.44 ± 0.03 eV

Reactant: CC1C(=N)C(C)(C)NC=C1O
Product: CC1=C=CNC(C)(C)C1=N.O
Barrier: 3.81 ± 0.04 eV
Reaction energy: +2.12 ± 0.03 eV

Reactant: CC1C(=N)C(C)(C)NC=C1O
Product: C.CC1=NC=C(O)C(C)C1=N
Barrier: 4.26 ± 0.03 eV
Reaction energy: +0.37 ± 0.03 eV

Reactant: CC1C(=N)C(C)(C)NC=C1O
Product: CC/C(O)=C\NC(C)(C)C#N
Barrier: 4.34 ± 0.03 eV
Reaction energy: +0.12 ± 0.03 eV